Calculated relative energies of isomers, kcal/mol (gas phase, electronic energies; best shapes found; ±0.7 kcal/mol)

C#CCC(F)Cc1cccs1  0.0
F[C@@H]1C=C=C[C@@]2(CC=CS2)C1  30.5
C#CCC(F)CC=C=CC=S  47.9
C#CCC(F)C=C=C/C=C\S  50.7

CC/C(=C/N)C(C)=O  0.0
CC/C(C=N)=C(\C)O  6.0
C=C(O)/C(=C\N)CC  16.9
CCC([C]N)C(C)=O  41.8